Addition: 15 computed examples (gas phase, no zero-point energy; relative to separate molecules; closed-shell steps only; from a machine-learned potential, ±4 kJ/mol)

barrier in kJ/mol
C#CC(C)CS.CCC1=C(C)N1 | CCC1=N[C@@]1(C)/C=C/[C@@H](C)CS | 59
CC1=C(N)C1.OC(OCl)OBr | C[C@@H]1C[C@@]1(N)O[C@@H](OCl)OBr | 68
C=CCOCCl.CC1([SiH3])C=C1 | C[C@@]1([SiH3])C[C@@H]1C/C=C/OCCl | 112
ClC1CC=CO1.FC1=NCC=C1 | FC1=NC[C@@H]([C@@H]2C=C[C@@H](Cl)O2)C1 | 153
C[C@@]1(N)O[C@@H]1O.O=C=C(F)S | C[C@@]1(N)O[C@@H]1OC(=O)[C@@H](F)S | 162
CNC1=CC1=O.NC(C=O)CO | CNC1=C[C@@]1(O)N[C@@H](C=O)CO | 177
CSN1SOC1=O.NC1CN=C1Cl | CSN1SO[C@@]1(O)N[C@@H]1CN=C1Cl | 178
CC1=CNC1.N=C(CP)ON | C[C@@]1(N[C@@H](CP)ON)C=NC1 | 191
F/C(Br)=C\S.O=CCC(O)O | OC(O)/C=C/OC(F)(Br)CS | 202
CNCC(N)=O.SC=C=CCl | CNCC(=N)OC(Cl)/C=C\S | 208
C=C(C=O)CP.NC(O)C1C=C1 | C[C@@](C=O)(CP)O[C@@H](N)C1C=C1 | 231
C1=CNOCC1.NC(O)OCF | N[C@@H](OCF)O[C@@H]1CCONC1 | 246
C=C(O)CC=N.O=C1NSC1Br | N=CCC(=O)CO[C@@H]1NS[C@@H]1Br | 250
COC(C)(C)O.P/C=C(\Cl)CS | COC(C)(C)O[C@@H](P)[C@H](Cl)CS | 251
C=CC(=N)OC.NCSC=S | COC(=N)C(C)NCSC=S | 252